Easiest reactions found, calculated (gas phase, electronic energies; products apart; closed-shell steps only)

CCc1ccc(OC)cc1

| product | barrier (kJ/mol) | reaction energy (kJ/mol) | kind |
|---|---|---|---|
| COC1C=CC2(C=C1)CC2 | 395 ± 2 | 177 ± 2 |  |
| C=O.CCc1ccccc1 | 456 ± 2 | 53 ± 2 | loss of formaldehyde |
| CCC1=CCC(OC)=C=C1 | 459 ± 2 | 290 ± 2 |  |

FCCCc1ccncc1

| product | barrier (kJ/mol) | reaction energy (kJ/mol) | kind |
|---|---|---|---|
| C=CCc1ccncc1.F | 266 ± 3 | 56 ± 3 | loss of hydrogen fluoride |
| CC(F)Cc1ccncc1 | 354 ± 3 | -17 ± 3 |  |
| F[C@H]1CCC2=CC=NC[C@@H]21 | 414 ± 9 | 62 ± 3 |  |
| FCCCC1=C=CN=CC1 | 465 ± 3 | 314 ± 3 |  |